Loss of hydrogen chloride: 6 computed examples (gas phase, no zero-point energy; products apart; closed-shell steps only; ±0.5 kcal/mol)

(barrier, reaction energy; kcal/mol)
- C/C=C(\SN)C(C)Cl → C=C/C(=C\C)SN.Cl: 53.4, +18.1
- C=C(Cl)C(=N)OCC → C#CC(=N)OCC.Cl: 79.0, +34.0
- CC(C)COC(=N)CCCl → C=CC(=N)OCC(C)C.Cl: 61.7, +18.6
- C=C/C(Cl)=C\C#N → C=C=C=CC#N.Cl: 90.8, +41.7
- COC(=N)CCl → COC1=NC1.Cl: 84.3, +48.1
- O=CC1=NC(Cl)S1 → Cl.O=C=C1N=CS1: 71.0, +24.0